Loss of ethane, calculated barrier and reaction energy (gas phase, electronic energies; products apart; closed-shell steps only; machine-learned potential)

(barrier, reaction energy; kJ/mol)
C=C1CNCNC1(O)CC | C=C1CNCNC1=O.CC | 309 ± 3 | -15 ± 3
CCCC(O)(CC)O[SiH3] | CC.CCCC(=O)O[SiH3] | 336 ± 3 | -3 ± 3
CCOC(C)COP | CC.CC1COPO1 | 378 ± 9 | -86 ± 2
CC[C@](C)(O)[C@H]1CO1 | CC.CC(=O)C1CO1 | 397 ± 1 | 56 ± 1
CCC(=N)CS | CC.N=C1CS1 | 356 ± 2 | 119 ± 2
CC[C@]1(/C=C\O)PS[C@H]1O | CC.O=C/C=C1\PSC1O | 285 ± 3 | 64 ± 3